Isomers, calculated energies in kcal/mol (gas phase, no zero-point energy; best shapes found)

S=C1CCS1 < SC1=CCS1 < S=C=CCS < [C]1CCSS1
0.0, 13.9 ± 0.4, 15.8 ± 0.3, 26.7 ± 0.3

Cn1[c-][n+](C)cc1P(C)C < [C-]#[N+]C(C)/C(=N/C)P(C)C < CC#[N+][C-](/C=N/C)P(C)C < CN1[C][NH+](C)[C-]=C1P(C)C
0.0, 10.9 ± 0.7, 27.8 ± 0.7, 71.6 ± 0.7

C=C(C)/C(Cl)=C(/C)C=O < CO/C=C1\CC(C)=C1Cl < C=C(C)C(Cl)=C=COC < C#C/C(Cl)=C(/C)COC < COC#CC(Cl)=C(C)C
0.0, 27.3 ± 0.6, 34.4 ± 0.6, 39.3 ± 0.6, 42.0 ± 0.6

C/N=C/CC(N)C#N < CN/C=C/C(N)C#N < C[N-]/C=C/C(N)C#[NH+] < CN/C=[C-]/C([NH3+])C#N
0.0, 4.3 ± 0.6, 73.0 ± 0.6, 74.3 ± 0.7

C[BH-](Cl)C(N)=[NH2+] < CC1(N)[NH2+][BH-]1Cl < CB(Cl)C(N)N < C[BH-](Cl)C(=N)[NH3+]
0.0, 9.2 ± 0.4, 9.8 ± 0.4, 26.3 ± 0.4

O=NCC1=CN=COC1 < O=NC[C@H]1C=N[C@@H]2O[C@H]12 < O/N=C/C1[CH-][N+]#COC1 < O=NCC1[CH-][N+]#COC1
0.0, 14.6 ± 0.6, 34.8 ± 0.6, 50.8 ± 0.6